Calculated reactions, lowest barriers found (gas phase, electronic energies; products apart; machine-learned potential)

Reactant: C=C[C@H](C)C[C@H](N)C(=C)C
Product: CC1=CCC[C@@H](C)[C@@H](N)C1
Reaction energy: -75 ± 3 kJ/mol
Barrier: 211 ± 3 kJ/mol

Reactant: C=C[C@H](C)C[C@H](N)C(=C)C
Product: C.C=C/C=C/C(N)C(=C)C
Reaction energy: +68 ± 3 kJ/mol
Barrier: 348 ± 9 kJ/mol

---

Reactant: C=C=CCC(C)(S)OC(=O)Cl
Product: C=C=CCC(C)=S.O=C(O)Cl
Reaction energy: +55 ± 3 kJ/mol
Barrier: 113 ± 3 kJ/mol

Reactant: C=C=CCC(C)(S)OC(=O)Cl
Product: C=C=C/C=C(\C)S.O=C(O)Cl
Reaction energy: +53 ± 3 kJ/mol
Barrier: 158 ± 3 kJ/mol

Reactant: C=C=CCC(C)(S)OC(=O)Cl
Product: C=C=CCC1(C)OC(=O)S1.Cl
Reaction energy: +18 ± 3 kJ/mol
Barrier: 179 ± 3 kJ/mol

Reactant: C=C=CCC(C)(S)OC(=O)Cl
Product: CC1=CCC(C)(OC(=O)Cl)S1
Reaction energy: -146 ± 3 kJ/mol
Barrier: 234 ± 3 kJ/mol

Reactant: C=C=CCC(C)(S)OC(=O)Cl
Product: C=C1C=C[C@](C)(S)O[C@@]1(O)Cl
Reaction energy: -49 ± 3 kJ/mol
Barrier: 242 ± 9 kJ/mol

---

Reactant: C=C(CC)[C@]1(C)C[C@]1(C)O
Product: CC/C(C)=C(/C)CC(C)=O
Reaction energy: -87 ± 2 kJ/mol
Barrier: 165 ± 2 kJ/mol

Reactant: C=C(CC)[C@]1(C)C[C@]1(C)O
Product: C=C(CC)C(C)(C)C(C)=O
Reaction energy: -83 ± 2 kJ/mol
Barrier: 276 ± 9 kJ/mol

---

Reactant: NC1=C(O)CCC=N1
Product: NC1=NC=CCC1O
Reaction energy: -18 ± 2 kJ/mol
Barrier: 175 ± 2 kJ/mol

Reactant: NC1=C(O)CCC=N1
Product: NC1=NCCC=C1O
Reaction energy: -19 ± 2 kJ/mol
Barrier: 194 ± 2 kJ/mol

Reactant: NC1=C(O)CCC=N1
Product: C=C/N=C(/N)C(=C)O
Reaction energy: +65 ± 2 kJ/mol
Barrier: 202 ± 2 kJ/mol

Reactant: NC1=C(O)CCC=N1
Product: N=C1N=CCCC1O
Reaction energy: -14 ± 2 kJ/mol
Barrier: 248 ± 2 kJ/mol

Reactant: NC1=C(O)CCC=N1
Product: [NH-]C1=C(O)CCC=[NH+]1
Reaction energy: +178 ± 9 kJ/mol
Barrier: 248 ± 2 kJ/mol

Reactant: NC1=C(O)CCC=N1
Product: NC1=NCCCC1=O
Reaction energy: -61 ± 2 kJ/mol
Barrier: 252 ± 2 kJ/mol

Reactant: NC1=C(O)CCC=N1
Product: NC1=NC[C@H]2C[C@@]12O
Reaction energy: +31 ± 2 kJ/mol
Barrier: 278 ± 2 kJ/mol

Reactant: NC1=C(O)CCC=N1
Product: NC1=N[C@H]2C[C@H]2[C@H]1O
Reaction energy: +34 ± 2 kJ/mol
Barrier: 297 ± 2 kJ/mol

Reactant: NC1=C(O)CCC=N1
Product: NC1=N[C@H]2C[C@H]2[C@@H]1O
Reaction energy: +32 ± 2 kJ/mol
Barrier: 298 ± 3 kJ/mol

---

Reactant: CN/C(=C\C(C)=N)SC
Product: C/N=C(/C=C(/C)N)SC
Reaction energy: -20 ± 3 kJ/mol
Barrier: 34 ± 3 kJ/mol

Reactant: CN/C(=C\C(C)=N)SC
Product: CNC1(/C=C(/C)N)CS1
Reaction energy: +26 ± 3 kJ/mol
Barrier: 241 ± 3 kJ/mol

Reactant: CN/C(=C\C(C)=N)SC
Product: CNC(=S)C(C)C(C)=N
Reaction energy: -64 ± 3 kJ/mol
Barrier: 271 ± 9 kJ/mol

Reactant: CN/C(=C\C(C)=N)SC
Product: CN=C=CC(C)=N.CS
Reaction energy: +132 ± 3 kJ/mol
Barrier: 295 ± 3 kJ/mol

Reactant: CN/C(=C\C(C)=N)SC
Product: CN/C(C)=C\C(=N)SC
Reaction energy: -14 ± 3 kJ/mol
Barrier: 298 ± 3 kJ/mol

Reactant: CN/C(=C\C(C)=N)SC
Product: C=NC(/C=C(/C)N)SC
Reaction energy: +39 ± 3 kJ/mol
Barrier: 362 ± 9 kJ/mol

---

Reactant: C=C1SN2CCC1(C)C2
Product: C=C(S)C1(C)CC=NC1
Reaction energy: -5 ± 3 kJ/mol
Barrier: 225 ± 9 kJ/mol